Lowest calculated barriers found (electronic energies, gas phase; machine-learned potential, ±9 kJ/mol)

reactant: NC1=C=NN=C1
product: N#CC1(N)C=N1
reaction energy: -220 kJ/mol
barrier: 23 kJ/mol